Computed activation energies (electronic energies, gas phase; relative to separate molecules; closed-shell steps only)

Start: C[C@@](O)(Br)[C@@H]1CCC=N1

| product | barrier (kcal/mol) | kind |
|---|---|---|
| CC(=O)[C@@H]1CC[C@H](Br)N1 | 24 ± 1 |  |
| Br.CC(=O)C1CCC=N1 | 30 ± 1 | loss of hydrogen bromide |
| C1=NCCC1.CC(=O)Br | 58 ± 1 |  |
| C1=NCCC1.C=C(O)Br | 76 ± 1 |  |
| [C-]#[N+][C@@H](CC)[C@](C)(O)Br | 85 ± 1 |  |


Start: C=CC(C)/C(Cl)=C/C

| product | barrier (kcal/mol) | kind |
|---|---|---|
| C=CC(C)=C=CC.Cl | 65 ± 1 | loss of hydrogen chloride |
| C/C=C\C.CC#CCl | 78 ± 1 |  |
| C=C/C(C)=C(\Cl)CC | 79 ± 1 | [1,3] hydrogen shift |
| CC1=C(Cl)[C@@H](C)[C@H]1C | 96 ± 1 |  |
| CC1=C(Cl)C(C)CC1 | 103 ± 1 |  |


Start: C/N=C/C1(C(C)C)CC1

| product | barrier (kcal/mol) | kind |
|---|---|---|
| C/C=C(/C=N/C)C(C)C | 62 ± 1 |  |
| CCC(=C=NC)C(C)C | 63 ± 2 |  |
| C=C/C(=C\NC)C(C)C | 64 ± 2 |  |
| CCC(/C=N/C)=C(C)C | 68 ± 2 |  |
| CC(C)C1CC1.[C-]#[N+]C | 90 ± 1 |  |


Start: CC1=C(CN)N(C(=O)Br)N1N

| product | barrier (kcal/mol) | kind |
|---|---|---|
| CC(=N\N)/C(CN)=N/C(=O)Br | 14 ± 1 | ring opening |


Start: CC[C@@H](N)[C@H](C)CCl

| product | barrier (kcal/mol) | kind |
|---|---|---|
| C=C(C)C(N)CC.Cl | 59 ± 1 | loss of hydrogen chloride |
| CC/C=C(/C)CCl.N | 69 ± 1 | loss of ammonia |
| CC[C@@H](N)C[C@H](C)Cl | 69 ± 1 |  |
| C/C=C/C(C)CCl.N | 75 ± 1 | loss of ammonia |
| CCC=N.CCCCl | 102 ± 1 |  |
| CC.CC(C=N)CCl | 102 ± 1 | loss of ethane |


Start: Cc1conc1NC#N

| product | barrier (kcal/mol) | kind |
|---|---|---|
| Cc1co[nH]/c1=N/C#N | 56 ± 1 | [1,3] hydrogen shift |
| Cc1conc1N1C=N1 | 80 ± 1 |  |
| Cc1conc1C1=NN1 | 87 ± 2 |  |


Start: C[C@@]1(S)C(N)=C(O)N[C@H]1F

| product | barrier (kcal/mol) | kind |
|---|---|---|
| CC1(S)C=NC(O)=C1N.F | 47 ± 1 | loss of hydrogen fluoride |
| C[C@@]1(S)C(N)=C([O-])[NH2+][C@H]1F | 54 ± 1 | [1,3] hydrogen shift |
| C.NC1=C(S)C(F)N=C1O | 80 ± 1 | loss of methane |
| CC(=S)/C(N)=C(/O)NCF | 80 ± 1 |  |
| C[C@]1(S)[C@H](F)N=C(O)[C@H]1N | 82 ± 1 |  |


Start: CCC1=C(Cl)CCC(C)(N)O1

| product | barrier (kcal/mol) | kind |
|---|---|---|
| CCC(=O)C(Cl)CCC(C)=N | 37 ± 1 |  |
| C=C(N)CCC(Cl)C(=O)CC | 50 ± 1 |  |
| CC=C=C(Cl)CCC(C)(N)O | 90 ± 1 |  |
| CC/C(Cl)=C(/CC)OC(C)=N | 105 ± 1 |  |


Start: C#COC(=C)C.CC(C)=C=C=S

| product | barrier (kcal/mol) | kind |
|---|---|---|
| C=C(C)OC1=CSC#CC1(C)C | 33 ± 1 | [4+2] cycloaddition |
| C#COC1(C)CSC#CC1(C)C | 37 ± 1 | [4+2] cycloaddition |


Start: C/C(Cl)=C/CF.NC=C(N)N

| product | barrier (kcal/mol) | kind |
|---|---|---|
| C=C(Cl)[C@@H](CF)[C@H](N)C(N)N | 41 ± 1 | addition |


Start: CCC/C(=N\S)C(N)F

| product | barrier (kcal/mol) | kind |
|---|---|---|
| CCC/C(C=N)=N\S.F | 42 ± 1 | loss of hydrogen fluoride |
| CCC/C(NS)=C(/N)F | 69 ± 1 | [1,3] hydrogen shift |


Start: CO[C@@H]1C[C@@]1(S)Br

| product | barrier (kcal/mol) | kind |
|---|---|---|
| Br.COC1CC1=S | 50 ± 1 | loss of hydrogen bromide |
| COC(C)C(=S)Br | 61 ± 2 |  |